Calculated relative energies of isomers, kcal/mol (electronic energies, gas phase; best shapes found)

| isomer | energy |
|---|---|
| CC(=O)CC=O | 0.0 |
| C=C(C)OC=O | 2.9 ± 0.2 |
| C=C(O)CC=O | 10.1 ± 0.2 |
| C=C1CC(O)O1 | 22.1 ± 0.2 |

| isomer | energy |
|---|---|
| C=NC(=O)C(C)(C)C | 0.0 |
| C=C(C)/C(=N\C)OC | 17.1 ± 0.6 |
| COC1=NCC1(C)C | 17.1 ± 0.6 |
| C=NC(OC)=C(C)C | 24.4 ± 0.6 |
| C=N[C-]([O+]=C)C(C)C | 65.8 ± 2.1 |

| isomer | energy |
|---|---|
| C/C=C1\N[C@@H]2CC[C@H]1C2 | 0.0 |
| CC#C[C@H]1CC[C@@H](N)C1 | 22.9 ± 0.6 |
| CC#CC(C)CCC=N | 31.9 ± 0.6 |
| C=C=C=CCCC(C)N | 48.2 ± 0.7 |
| C=C=C=CCC(N)CC | 48.5 ± 0.7 |

| isomer | energy |
|---|---|
| C=C/C(C)=C/C(C)C | 0.0 |
| C=CC(C)C/C=C/C | 5.6 ± 0.3 |
| C=C[C@H](C)[C@H](C)C=C | 7.0 ± 0.3 |
| C=C[C@H](C)[C@@H]1C[C@H]1C | 11.6 ± 0.3 |

| isomer | energy |
|---|---|
| N#C/N=C1/CCCCO1 | 0.0 |
| N=C1N=C2CCCC1O2 | 25.3 ± 0.6 |
| O=C1CCCC2NC2=N1 | 25.7 ± 0.7 |
| NC1=N[C@]23C[C@H]2C[C@H]1O3 | 48.2 ± 0.6 |

| isomer | energy |
|---|---|
| C[C@H]1CCC[C@]1(F)Cl | 0.0 |
| C=C[C@](C)(F)[C@@H](C)Cl | 16.6 ± 0.6 |
| CC(Cl)C1(F)CCC1 | 18.7 ± 0.6 |
| FC1(CCCl)CCC1 | 20.1 ± 0.6 |

| isomer | energy |
|---|---|
| CC(N)C(=O)NCF | 0.0 |
| C/C=C(\NCF)ON | 66.0 ± 0.6 |
| CC/C(=[NH+]/CF)O[NH-] | 91.2 ± 0.6 |

| isomer | energy |
|---|---|
| C[SiH2]OC(C)N | 0.0 |
| CC(N)OC[SiH3] | 46.8 ± 0.4 |
| NCCOC[SiH3] | 55.0 ± 0.4 |

| isomer | energy |
|---|---|
| CN(CCCCl)C(N)=O | 0.0 |
| CNCCC(Cl)C(N)=O | 10.9 ± 0.6 |
| CN1CC[C@H](Cl)[C@@]1(N)O | 14.5 ± 0.6 |
| CNCCC(Cl)C(=N)O | 22.3 ± 0.6 |
| C[NH+]1CC[C-](Cl)C1(N)O | 69.1 ± 0.6 |

| isomer | energy |
|---|---|
| CC1(C)SNC(=N)S1 | 0.0 |
| CC1(C)SC(=N)N1S | 9.7 ± 0.6 |
| C=C(C)S/C(N)=N\S | 15.4 ± 0.6 |
| C=C(C)SC(=N)NS | 17.9 ± 0.6 |
| C=C1CC(N)(NS)S1 | 24.1 ± 0.6 |
| CC(C)=[S+]C(=N)[N-]S | 54.1 ± 0.6 |